Addition, calculated reaction energy and barrier (gas phase, electronic energies; relative to separate molecules; closed-shell steps only)

(reaction energy, barrier; kcal/mol)
- C=NCC1CO1.F → FCNCC1CO1: -15.6 ± 0.5, 32.7 ± 0.5
- C=NCC(O)O.CNCCCP → CNCC(CP)CNCC(O)O: -19.0 ± 0.8, 83.1 ± 0.8
- C=COC(C)Br.C[SiH]1C=NC1 → C[C@@H](Br)OCC[C@@H]1N=C[Si@@H]1C: -24.9 ± 0.8, 30.7 ± 0.8
- CSC1C=CS1.CSCOSS → CSCOSS[C@@H]1CS[C@H]1SC: -28.9 ± 0.8, 53.5 ± 0.9
- C=CO.C=NC → C=NCC(C)O: -26.2 ± 0.4, 36.5 ± 0.5
- C=CO.C=NCBr → O=CCCNCBr: -29.3 ± 0.5, 19.8 ± 0.5